Easiest reactions found, calculated (gas phase, no zero-point energy; reactants and products apart; closed-shell steps only)

{"reactant": "COCO[C@@]1(O)C[C@H]1C", "reactions_kcal_mol": [{"product": "CC1CC1=O.COCO", "barrier": 57, "reaction_energy": 24, "error": 1}, {"product": "COCC(C)CC(=O)O", "barrier": 74, "reaction_energy": -40, "error": 1}, {"product": "COCOC1=C(C)C1.O", "barrier": 85, "reaction_energy": 43, "error": 1, "type": "loss of water"}, {"product": "COCOC1=CC1C.O", "barrier": 86, "reaction_energy": 44, "error": 1, "type": "loss of water"}]}

{"reactant": "CP1CCC1=N.OC[C@@H]1C[C@H]1F", "reactions_kcal_mol": [{"product": "CP1(F)(C2CC2CO)CCC1=N", "barrier": 63, "reaction_energy": -34, "error": 1}, {"product": "CCP(C)C(=N)OC[C@@H]1C[C@H]1F", "barrier": 69, "reaction_energy": -26, "error": 1}]}

{"reactant": "N=C1/C(=C\\CO)C1F", "reactions_kcal_mol": [{"product": "NC1=C(/C=C/O)C1F", "barrier": 30, "reaction_energy": -17, "error": 1, "type": "[1,5] hydrogen shift"}, {"product": "F.N=C1C=C1/C=C/O", "barrier": 71, "reaction_energy": -3, "error": 1, "type": "loss of hydrogen fluoride"}]}

{"reactant": "C/C=C(/C#N)C(O)Br", "reactions_kcal_mol": [{"product": "Br.C/C=C(/C#N)C=O", "barrier": 28, "reaction_energy": 11, "error": 1, "type": "loss of hydrogen bromide"}, {"product": "CC=C=C=N.O=CBr", "barrier": 57, "reaction_energy": 51, "error": 1}, {"product": "C/C=C(\\C=O)C(=N)Br", "barrier": 59, "reaction_energy": 7, "error": 1}, {"product": "C=C/C(C#N)=C/Br.O", "barrier": 66, "reaction_energy": 15, "error": 1, "type": "loss of water"}, {"product": "CC[C@@]1(C#N)O[C@@H]1Br", "barrier": 80, "reaction_energy": 17, "error": 1}]}

{"reactant": "BC=C=CCC.CN/N=C(/F)Cl", "reactions_kcal_mol": [{"product": "[BH2-]=C/C(=C\\CC)C(F)(Cl)/N=[NH+]/C", "barrier": 23, "reaction_energy": 6, "error": 2, "type": "addition"}, {"product": "B[C@@H](C#CCC)[C@](F)(Cl)NNC", "barrier": 39, "reaction_energy": -11, "error": 1, "type": "addition"}, {"product": "CCC#CC1[BH2-][N+]1(NC)C(F)Cl", "barrier": 40, "reaction_energy": -12, "error": 1}]}

{"reactant": "CBBCC(Cl)OC", "reactions_kcal_mol": [{"product": "CBB/C=C/OC.Cl", "barrier": 33, "reaction_energy": 13, "error": 1, "type": "loss of hydrogen chloride"}, {"product": "BCBCC(Cl)OC", "barrier": 34, "reaction_energy": -8, "error": 1}]}